Loss of methane, calculated (gas phase, electronic energies; products apart; closed-shell steps only)

(reaction energy, barrier; kJ/mol)
CCNC=C(CC)CC → C.C=NC=C(CC)CC: 65 ± 3, 360 ± 9
CC1CBN(C)N1 → C.CN1BCC=N1: 21 ± 2, 348 ± 9
CCC/C(=C(/C)N)C(Cl)CC → C.CCCC(=C=N)C(Cl)CC: 112 ± 3, 451 ± 9
CC[Si](C)(CC)CC → C.CC[Si]1(CC)CC1: 163 ± 2, 419 ± 2
C[SiH]1NCC(=S)C[SiH2]N1 → C.S=C1CN=[SiH]N[SiH2]C1: 194 ± 3, 323 ± 3
[C-]#[N+]C/C=C(\C)N → C.[C-]#[N+]/C=C\[C]N: 221 ± 2, 444 ± 2
C/N=C(\OC)ONCl → C.C=NC(=O)ONCl: -4 ± 2, 291 ± 2
C[C@H]([C@H](C)O)[C@@H](O)Br → C.C[C@H](C=O)[C@@H](O)Br: 55 ± 2, 387 ± 2
CCOC(C)=C=C(N)CC → C.C/C=C(/N)C#COCC: 127 ± 3, 386 ± 3
CC1(O)CCC(CON)=N1 → C.NOCC1=CCC(O)=N1: 59 ± 3, 310 ± 3
C=C1OBCC1(C)C → C.C=C1OBC=C1C: 47 ± 2, 330 ± 9
CBCOCC → B1CCOC1.C: 30 ± 2, 175 ± 2
C/C=C(\C)C(C)=C=CS → C.C/C=C(\C)C#CC=S: 80 ± 3, 352 ± 3
C=C(C)NC(=C)ONC(C)O → C.C=C(C)NC(=C)ONC=O: 18 ± 3, 399 ± 3
CC1=C(C(C)(C)O)CC(C)O1 → C.C=C1OC(C)C/C1=C(/C)O: 72 ± 2, 326 ± 2